Loss of hydrogen chloride, calculated (gas phase, electronic energies; closed-shell steps only; machine-learned potential, ±0.6 kcal/mol)

barrier in kcal/mol
OCS/C(=C/S)C(F)Cl | Cl.OCS/C(C=S)=C/F | 29.1
C=C=CCC(O)Cl | C=C=CCC=O.Cl | 35.2
C=C=C([C@H](S)Cl)[C@@]1(Cl)CO1 | C=C=C(C=S)C1(Cl)CO1.Cl | 37.9
CB1CC(C)(Cl)CCC1(C)C | CB1CC(C)=CCC1(C)C.Cl | 46.3
CC/C(=C\CCl)CNC | C=C/C(=C\C)CNC.Cl | 46.3
C=C(C)C(C)(F)Cl | C=C(C)C(=C)F.Cl | 48.8
C[C@H](O)[C@](C)(Cl)ONC=O | C/C(O)=C(\C)ONC=O.Cl | 55.5
CC/C=C(\F)CCCl | C=C/C(F)=C/CC.Cl | 62.8
OC1(SCCCl)CO1 | C=CSC1(O)CO1.Cl | 66.1
CCC(N=N)(PC)SCCCl | C=CSC(CC)(N=N)PC.Cl | 66.6